Lowest calculated barriers found (electronic energies, gas phase; products in contact; ±2 kJ/mol)

product, reaction energy, barrier (kJ/mol)

# CC(=O)CC(C)(N)[O-]
C=C([O-])CC(C)(N)O	-40	34  ([1,5] hydrogen shift)
C=C(C)[O-].CC(N)=O	-59	50  (dissociation)
C/C([O-])=C\C(C)(N)O	14	134  ([1,3] hydrogen shift)
C=C(C)N.CC(=O)[O-]	-103	145
[CH2-]C(N)(O)CC(C)=O	134	188  ([1,3] hydrogen shift)

---

# CC(N)([O-])CCl
CC1(N)CO1.[Cl-]	-48	26  (loss of chloride)
CC(N)=O.[CH2-]Cl	33	109  (dissociation)
CC(N)(O)[CH-]Cl	96	168  ([1,3] hydrogen shift)
C.N=C([O-])CCl	-54	168  (loss of methane)
[CH2-]C(N)(O)CCl	111	186  ([1,3] hydrogen shift)